Calculated reactions, lowest barriers found (gas phase, no zero-point energy; relative to the pair in contact; products in contact; machine-learned potential)

From C=[N+]([O-])[O-].O=[N+]([O-])CF
* C[N+](=O)[O-].[O-][N+]([O-])=CF, reaction energy 0.02 ± 0.03 eV; barrier 0.75 ± 0.03 eV  (hydrogen transfer between molecules)
* C=[N+]([O-])[O-].[O-]/[N+](O)=C\F, reaction energy 0.16 ± 0.03 eV; barrier 0.94 ± 0.03 eV  (hydrogen shift, carried by another molecule)
* O=NCF.O=[N+]([O-])C[O-], reaction energy -0.52 ± 0.03 eV; barrier 1.04 ± 0.03 eV  (substitution at oxygen)
* C=[N+]([O-])OCF.O=N[O-], reaction energy -0.10 ± 0.03 eV; barrier 2.44 ± 0.03 eV  (substitution at carbon)

* * *

From C=[N+]([O-])[O-].CC#CCS
* CC#CC[S-].C[N+](=O)[O-], reaction energy -0.46 ± 0.03 eV; barrier 0.09 ± 0.03 eV  (hydrogen transfer between molecules)
* C/C=C(/C[S-])C[N+](=O)[O-], reaction energy -1.80 ± 0.03 eV; barrier 0.95 ± 0.03 eV  (addition)
* C=[N+]([O-])O/C(=C\C)C[S-], reaction energy -0.71 ± 0.03 eV; barrier 1.11 ± 0.03 eV  (addition)
* CC#CCC[N+](=O)[O-].[SH-], reaction energy -0.76 ± 0.03 eV; barrier 1.15 ± 0.03 eV  (substitution at carbon)

* * *

From C=[N+]([O-])[O-].CCCC(N)=O
* CCCC(N)([O-])C[N+](=O)[O-], reaction energy 1.02 ± 0.03 eV; barrier 1.15 ± 0.03 eV  (addition)
* C=N[O-].CCCC(=O)NO, reaction energy 1.02 ± 0.03 eV; barrier 2.83 ± 0.03 eV
* CCCC(=O)CN.O=N[O-], reaction energy 0.13 ± 0.03 eV; barrier 3.65 ± 0.09 eV
* C=C(N)[O-].C=[N+]([O-])OCC, reaction energy 2.38 ± 0.03 eV; barrier 4.23 ± 0.03 eV  (substitution at carbon)